Addition, calculated barrier and reaction energy (gas phase, electronic energies; relative to separate molecules; closed-shell steps only; from a machine-learned potential)

barrier, reaction energy in kcal/mol
C=C=COC.C=CN(C)C → C#C[C@@H](OC)[C@H](C)N(C)C: 38 ± 1, -17 ± 1
C1=CCC=C1.C=C=COC(F)(F)F → FC(F)(F)OC#CCC1C=CCC1: 38 ± 1, -11 ± 1
C=C=CCl.Cl → C/C(Cl)=C\Cl: 43 ± 1, -34 ± 1
C#N.C=C=CCC=C → C=CCC#CCC=N: 33 ± 1, -11 ± 1
C=C=CCOC.CC(=O)O → C=C(CCOC)OC(C)=O: 35 ± 1, -26 ± 1
C=C=CC(C)C.S → C=C(S)CC(C)C: 51 ± 1, -34 ± 1
C1=CCC=C1.C=C=CC1CCC1 → C=C=C(C1C=CCC1)C1CCC1: 45 ± 1, -21 ± 1
C=C=CP(C)C.Cl → C/C(Cl)=C\P(C)C: 35 ± 1, -31 ± 1
C=C=C[Si](C)(C)C.F → C[Si](C)(C)/C=C/CF: 57 ± 1, -17 ± 1
C=C=CC(C)C.F → CC(C)/C=C/CF: 53 ± 1, -23 ± 1
C/C=N/CC=O.CC#CN(C)O → C=C=C(OCC/N=C/C)N(C)O: 44 ± 1, -12 ± 1
C=C=COC(F)(F)F.NO → NOC/C=C\OC(F)(F)F: 45 ± 1, -31 ± 1
C=C=CCF.Oc1ccccc1 → O[C@@H]1C=CC=C[C@H]1CC#CCF: 56 ± 1, 14 ± 1
C=C=CCl.NO → NOC/C=C/Cl: 50 ± 1, -29 ± 1
C=C=CC(C)=O.Cl → C=C=CC(C)(O)Cl: 23 ± 1, -5 ± 1
C=C=CCC.c1ccncc1 → C=C(/C=C/C)C1C=CC=NC1: 46 ± 1, -7 ± 1
C=C=CB(O)O.C=P → OB(O)C#CCCP: 20 ± 1, -28 ± 1
C=C=COC.c1ccncc1 → C#C[C@@H](OC)[C@@H]1C=CN=CC1: 54 ± 1, 10 ± 1
C=C=CCN.F → NC/C=C/CF: 53 ± 1, -22 ± 1
C=C=CC(F)(F)F.O=P(O)(O)O → C/C(=C\C(F)(F)F)OP(=O)(O)O: 29 ± 1, -27 ± 1
C=C=C[SiH3].C=P → C=C(C=[SiH2])CP: 26 ± 1, -20 ± 1
C=C=CC=O.[SiH4] → O=C/C=C\C[SiH3]: 40 ± 2, -41 ± 1
C=C=CCC.O=CO → C=CC(CC)OC=O: 35 ± 1, -27 ± 1
C=C=Cc1ccc(N)cc1.c1cc[nH]c1 → C=C[C@@H](c1ccc(N)cc1)[C@@H]1C=CN=C1: 44 ± 1, -14 ± 1
C=C=CB(O)O.C=P → CPCC#CB(O)O: 14 ± 1, -33 ± 1